[R]C(C)=O with hydroxyborane: calculated barriers against R (gas phase, no zero-point energy; reactants and products apart; lowest routes found; machine-learned potential, ±0.4 kcal/mol)

R = bromo: BO.CC(=O)Br → O=C(Br)CBO.[H][H]

| R | barrier (kcal/mol) | reaction energy (kcal/mol) |
|---|---|---|
| silyl | 42.7 | -1.4 |
| bromo | 43.5 | 1.4 |
| 2-oxopropyl | 44.5 | 2.6 |
| trifluoromethyl | 44.5 | 1.3 |
| H | 44.9 | 2.0 |
| mercapto | 46.1 | -1.6 |